Calculated start, saddle point and product (gas phase, no zero-point energy; ±0.6 kcal/mol)

NC(=C=C=O)C1(F)CC1 → N=C(C=C=O)C1(F)CC1 ([1,3] hydrogen shift)

15
reactant, positions in Å
N -1.3 1.8 0.7
C -0.2 1.0 0.3
C 1.0 1.5 0.2
C 2.2 1.0 -0.1
O 3.3 0.7 -0.3
C -0.7 -0.4 0.0
F -2.0 -0.6 0.2
C 0.2 -1.6 0.4
C -0.0 -1.2 -1.1
H -2.2 1.5 0.7
H -1.1 2.8 0.9
H 1.2 -1.3 0.8
H -0.3 -2.4 0.7
H 0.8 -0.7 -1.6
H -0.7 -1.8 -1.7

15
transition state, 43.5 kcal/mol above the reactant
N -0.8 2.1 0.6
C -0.2 1.0 0.2
C 1.1 1.4 -0.2
C 2.1 0.7 -0.7
O 3.1 0.3 -1.1
C -0.8 -0.4 0.3
F -2.1 -0.3 0.8
C -0.0 -1.6 0.6
C -0.6 -1.4 -0.8
H -1.7 2.1 1.0
H 0.4 2.6 0.3
H 1.0 -1.5 0.7
H -0.5 -2.3 1.2
H 0.1 -1.1 -1.6
H -1.4 -1.9 -1.1

15
product, -3.2 kcal/mol relative to the reactant
N -1.1 2.1 0.8
C -0.3 1.1 0.3
C 1.0 1.5 -0.1
C 1.9 0.6 -0.6
O 2.7 -0.1 -1.1
C -0.8 -0.3 0.3
F -2.1 -0.4 0.8
C 0.0 -1.5 0.6
C -0.5 -1.2 -0.8
H -2.0 1.7 1.1
H 1.3 2.5 -0.1
H 1.1 -1.3 0.8
H -0.4 -2.2 1.2
H 0.2 -0.9 -1.6
H -1.3 -1.9 -1.1

Changing bonds at start, saddle and product (Å; atoms numbered as listed): N1-H11 1.00, 1.34, 2.54; C3-H11 2.56, 1.45, 1.08


COC(CO)CC=N → CO[C@H]1CO[C@@H](N)C1

19
reactant, positions in Å
C 1.8 -1.8 -0.9
O 1.2 -1.2 0.2
C 0.3 -0.2 -0.1
C -1.0 -0.8 -0.5
O -2.0 0.1 -1.0
C 0.2 0.7 1.2
C -0.4 2.0 0.9
N -1.6 2.3 1.1
H 1.1 -2.3 -1.5
H 2.6 -2.5 -0.6
H 2.3 -1.0 -1.5
H 0.7 0.4 -0.9
H -0.9 -1.5 -1.3
H -1.4 -1.4 0.4
H -2.2 0.7 -0.2
H 1.2 0.8 1.6
H -0.4 0.2 1.9
H 0.3 2.8 0.6
H -1.9 3.2 0.8

19
transition state, 44.6 kcal/mol above the reactant
C 1.7 -2.1 -0.6
O 1.3 -1.3 0.4
C 0.5 -0.2 -0.1
C -0.8 -0.5 -0.6
O -1.5 0.7 -0.7
C 0.3 0.8 1.0
C -0.7 1.9 0.6
N -1.9 2.0 1.2
H 0.9 -2.6 -1.2
H 2.4 -2.9 -0.2
H 2.3 -1.5 -1.4
H 1.1 0.3 -0.9
H -0.8 -1.0 -1.6
H -1.3 -1.2 0.0
H -2.2 1.1 0.3
H 1.2 1.2 1.4
H -0.2 0.2 1.9
H -0.2 2.7 0.0
H -2.3 2.9 0.9

19
product, -9.7 kcal/mol relative to the reactant
C 1.7 -2.2 -0.6
O 1.2 -1.3 0.4
C 0.7 -0.2 -0.1
C -0.7 -0.4 -0.8
O -1.3 0.9 -0.8
C 0.2 0.8 1.0
C -0.8 1.7 0.3
N -1.8 2.1 1.2
H 0.9 -2.6 -1.2
H 2.2 -3.0 -0.1
H 2.4 -1.7 -1.3
H 1.4 0.3 -0.8
H -0.6 -0.7 -1.9
H -1.3 -1.1 -0.3
H -2.3 1.2 1.6
H 1.1 1.4 1.4
H -0.2 0.2 1.8
H -0.4 2.6 -0.1
H -2.5 2.6 0.8

Bond lengths, start to saddle to product (Å; atoms in order): O5-H15 0.96, 1.28, 2.65; O5-C7 3.11, 1.91, 1.45; N8-H15 2.08, 1.29, 1.01


O[C@@H]1C=C=N[C@@H](S)C1 → N=C=CC(O)CC=S

15
reactant, positions in Å
O 0.2 -0.3 -2.2
C 0.3 -0.8 -0.9
C -1.1 -1.3 -0.6
C -1.5 -0.9 0.6
N -1.1 -0.2 1.5
C -0.4 1.0 0.9
S 0.1 2.2 2.0
C 0.7 0.2 0.1
H 1.1 -0.1 -2.5
H 1.0 -1.6 -0.9
H -1.7 -1.7 -1.4
H -1.1 1.5 0.1
H 0.9 1.4 2.8
H 1.4 -0.2 0.9
H 1.3 1.0 -0.4

15
transition state, 36.6 kcal/mol above the reactant
O 0.1 -0.5 -2.2
C 0.4 -0.8 -0.9
C -0.9 -1.4 -0.4
C -1.2 -0.9 0.8
N -1.1 0.1 1.6
C -0.3 1.2 0.7
S 0.4 2.0 2.2
C 0.8 0.4 -0.0
H 0.9 -0.2 -2.7
H 1.2 -1.5 -0.8
H -1.6 -1.9 -1.0
H -1.0 1.8 0.1
H -0.5 0.6 2.6
H 1.5 0.1 0.7
H 1.3 1.2 -0.7

15
product, -15.5 kcal/mol relative to the reactant
O 0.0 0.0 -2.1
C 0.3 -0.6 -0.9
C -1.0 -1.0 -0.3
C -1.3 -0.8 1.0
N -1.6 -0.6 2.1
C 0.4 1.7 0.3
S 0.4 2.5 1.7
C 1.1 0.4 0.0
H 0.8 0.1 -2.6
H 1.0 -1.5 -1.0
H -1.7 -1.5 -0.9
H -0.2 2.1 -0.6
H -1.4 -1.3 2.8
H 1.4 -0.1 1.0
H 2.0 0.7 -0.5

Bond lengths, start to saddle to product (Å; atoms in order): N5-C6 1.50, 1.58, 3.56; S7-H13 1.34, 1.72, 4.30; N5-H13 2.81, 1.25, 1.02